Easiest reactions found, calculated (gas phase, electronic energies; products apart; closed-shell steps only; machine-learned potential)

**CCC1CCC1**

| product | barrier (kcal/mol) | reaction energy (kcal/mol) | kind |
|---|---|---|---|
| C=C.C=CCC | 67.7 ± 2.0 | +22.5 ± 0.3 | retro-[2+2] cycloaddition |
| C=CCCCC | 77.7 ± 2.0 | -3.1 ± 0.2 |  |
| C=CC(C)CC | 77.9 ± 2.0 | -4.4 ± 0.2 |  |
| CC/C=C/CC | 78.0 ± 2.0 | -5.1 ± 0.2 |  |
| C=C(CC)CC | 78.5 ± 2.0 | -5.5 ± 0.2 |  |
| C/C=C/CCC | 96.5 ± 0.2 | -5.4 ± 0.2 |  |

---

**FC(F)[C@@H]1CC[C@H]1F**

| product | barrier (kcal/mol) | reaction energy (kcal/mol) | kind |
|---|---|---|---|
| F.FC(F)C1=CCC1 | 67.9 ± 0.6 | +20.6 ± 0.6 | loss of hydrogen fluoride |
| F.FC(F)C1C=CC1 | 68.1 ± 0.6 | +19.4 ± 0.6 | loss of hydrogen fluoride |
| C=CC(F)F.C=CF | 72.5 ± 2.1 | +26.9 ± 0.6 | retro-[2+2] cycloaddition |
| F/C=C/CCC(F)F | 81.9 ± 2.1 | +0.1 ± 0.6 |  |
| C=CC(CF)C(F)F | 82.0 ± 0.6 | +3.1 ± 0.6 |  |
| FC1[C@H](F)CC[C@H]1F | 93.2 ± 0.6 | -9.4 ± 0.6 |  |

---

**O=C(O)[C@@H]1CC[C@H]1CO**

| product | barrier (kcal/mol) | reaction energy (kcal/mol) | kind |
|---|---|---|---|
| O.O=C1OC[C@@H]2CC[C@@H]12 | 64.5 ± 0.4 | +33.1 ± 0.4 | loss of water |
| C=C.O=C(O)/C=C/CO | 65.5 ± 2.0 | +23.8 ± 0.4 | retro-[2+2] cycloaddition |
| C=CC(=O)O.C=CCO | 67.1 ± 2.0 | +24.3 ± 0.4 | retro-[2+2] cycloaddition |
| O=C1OC1CCCCO | 73.8 ± 0.4 | +26.1 ± 0.4 |  |
| C=C1CCC1C(=O)O.O | 77.4 ± 0.4 | +14.4 ± 0.4 | loss of water |
| O=C=O.OCC1CCC1 | 78.5 ± 0.4 | -1.1 ± 0.4 | loss of carbon dioxide |
| OCC1CCC1=C(O)O | 79.1 ± 0.4 | +23.7 ± 0.4 | [1,3] hydrogen shift |
| C=O.O=C(O)C1CCC1 | 96.0 ± 0.4 | +22.0 ± 0.4 | loss of formaldehyde |

---

**[SiH3]C1CCC1**

| product | barrier (kcal/mol) | reaction energy (kcal/mol) | kind |
|---|---|---|---|
| C=C.C=C[SiH3] | 63.1 ± 2.0 | +20.8 ± 0.3 | retro-[2+2] cycloaddition |
| CC/C=C/[SiH3] | 73.8 ± 2.0 | -7.9 ± 0.3 |  |
| C=CC=C.[SiH4] | 86.0 ± 2.0 | +21.4 ± 0.3 | loss of butadiene |
| C1[C@H]2C[C@@H]1[SiH2]2.[H][H] | 92.6 ± 0.4 | +42.4 ± 0.4 | loss of hydrogen |
| C1C[C@H]2[SiH2][C@@H]12.[H][H] | 94.6 ± 0.4 | +46.3 ± 0.4 | loss of hydrogen |

---

**CN(C)C1CCC1**

| product | barrier (kcal/mol) | reaction energy (kcal/mol) | kind |
|---|---|---|---|
| C=C.C=CN(C)C | 61.7 ± 2.1 | +19.2 ± 0.5 | retro-[2+2] cycloaddition |
| C=CCCN(C)C | 70.6 ± 0.5 | -0.7 ± 0.5 |  |
| C1=CCC1.CNC | 71.5 ± 0.5 | +27.4 ± 0.5 | loss of dimethylamine |
| [CH2-]/[N+](C)=C/CCC | 73.0 ± 0.5 | +25.9 ± 0.5 |  |

---

**N[C@@H]1CC[C@@H]1CCl**

| product | barrier (kcal/mol) | reaction energy (kcal/mol) | kind |
|---|---|---|---|
| N=CCCCCCl | 61.7 ± 2.1 | -7.2 ± 0.5 |  |

---

**O=C(O)C1CCC1**

| product | barrier (kcal/mol) | reaction energy (kcal/mol) | kind |
|---|---|---|---|
| C=C.C=CC(=O)O | 60.8 ± 2.0 | +22.3 ± 0.3 | retro-[2+2] cycloaddition |
| CCCC1OC1=O | 74.0 ± 0.3 | +22.2 ± 0.3 |  |
| C1CCC1.O=C=O | 76.3 ± 0.3 | -2.6 ± 0.3 | loss of carbon dioxide |
| OC(O)=C1CCC1 | 78.4 ± 0.3 | +28.6 ± 0.3 | [1,3] hydrogen shift |
| C=C(CC)C(=O)O | 80.5 ± 2.0 | -6.3 ± 0.3 |  |
| O[C@@]12CCC[C@@H]1O2 | 81.2 ± 2.0 | +16.4 ± 0.3 |  |
| OC1=CCCCO1 | 82.7 ± 2.0 | +9.0 ± 0.3 | [1,3] shift of a group |
| O.O=C=C1CCC1 | 83.3 ± 0.3 | +41.7 ± 0.3 | loss of water |

---

**c1ccc([C@@H]2CC[C@@H]2C2CC2)cc1**

| product | barrier (kcal/mol) | reaction energy (kcal/mol) | kind |
|---|---|---|---|
| C1=C[C@@H]2C(=CC1)[C@@H]1CC[C@@H]1C21CC1 | 96.2 ± 0.6 | +19.1 ± 0.6 |  |

---

**O=[N+]([O-])[C@@H]1CC[C@H]1C(F)F**

| product | barrier (kcal/mol) | reaction energy (kcal/mol) | kind |
|---|---|---|---|
| [O-][N+]1=CC(C(F)F)CCO1 | 68.5 ± 2.1 | +5.4 ± 0.7 | [1,3] shift of a group |

---

**NCC1CCC1**

| product | barrier (kcal/mol) | reaction energy (kcal/mol) | kind |
|---|---|---|---|
| C=C.C=CCN | 68.0 ± 2.0 | +22.6 ± 0.4 | retro-[2+2] cycloaddition |
| C=C1CCC1.N | 75.3 ± 0.4 | +14.9 ± 0.4 | loss of ammonia |
| CC/C=C/CN | 77.4 ± 2.0 | -5.1 ± 0.4 |  |
| C=C(CC)CN | 77.9 ± 2.0 | -5.8 ± 0.4 |  |
| C=CC(C)CN | 77.9 ± 2.0 | -5.1 ± 0.4 |  |
| C=CCCCN | 78.5 ± 2.0 | -3.3 ± 0.4 |  |
| C1=CCC1.CN | 87.3 ± 2.0 | +29.5 ± 0.4 | loss of methylamine |
| N=CC1CCC1.[H][H] | 104.2 ± 0.4 | +29.3 ± 0.4 | loss of hydrogen |
| C1CCC1.C=N | 105.5 ± 0.4 | +23.6 ± 0.4 |  |
| CC1(N)CCC1 | 113.8 ± 0.4 | -5.4 ± 0.4 |  |

---

**CC(=O)N[C@@H]1CC[C@H]1CC(=O)O**

| product | barrier (kcal/mol) | reaction energy (kcal/mol) | kind |
|---|---|---|---|
| CC(=O)N[C@@H]1CC[C@H]1C.O=C=O | 78.9 ± 0.8 | -1.3 ± 0.8 | loss of carbon dioxide |
| CCC(/C=C/C(=O)O)NC(C)=O | 89.8 ± 0.8 | +0.1 ± 0.8 |  |
| CCC(/C=N/C(C)=O)CC(=O)O | 92.0 ± 0.8 | +6.2 ± 0.8 |  |
| C[C]O.N=C1CCC1CC(=O)O | 94.4 ± 0.8 | +89.9 ± 0.8 |  |
| C=CCC/C=N\C(C)=O.O=CO | 103.4 ± 0.9 | +38.0 ± 0.8 | loss of formic acid |

---

**Nc1ccc([C@@H]2CC[C@@H]2C=O)cc1**

| product | barrier (kcal/mol) | reaction energy (kcal/mol) | kind |
|---|---|---|---|
| NC1=CC2O/C=C\CC/C=C\2C=C1 | 41.3 ± 0.9 | +26.8 ± 0.9 | [3,3] sigmatropic shift |
| C=CC(/C=C\O)c1ccc(N)cc1 | 63.4 ± 2.2 | +5.9 ± 0.9 |  |